Computed reactions, easiest found (gas phase, electronic energies; reactants and products apart; closed-shell steps only)

# CC[C@]1(C)C(OC)=N[C@]1(C)Cl
1. CC/C(C)=C(\N=C(/C)Cl)OC; barrier 38.8 ± 0.8 kcal/mol, reaction energy 7.6 ± 0.8 kcal/mol  (ring opening)
2. CC/C(C)=C(/N=C(/C)Cl)OC; barrier 43.8 ± 0.8 kcal/mol, reaction energy 5.1 ± 0.8 kcal/mol  (ring opening)
3. C=C(Cl)C(C)(CC)C(=N)OC; barrier 80.2 ± 0.8 kcal/mol, reaction energy -2.2 ± 0.8 kcal/mol

# CP1N=CCO1.S=C1NCSN1
1. CP1NC(SC2=NSCN2)CO1; barrier 2.5 ± 0.9 kcal/mol, reaction energy -14.3 ± 0.9 kcal/mol  (addition)
2. CP1NC(SC2=NCSN2)CO1; barrier 8.4 ± 0.9 kcal/mol, reaction energy -9.9 ± 0.9 kcal/mol  (addition)

# CS[C@]1(C)C(=O)CC(=O)[C@@H]1C
1. C=S.CC1=C(O)CC(=O)C1C; barrier 46.7 ± 0.8 kcal/mol, reaction energy 37.0 ± 0.8 kcal/mol

# C=C(CF)SCC
1. C=C.CC(=S)CF; barrier 46.0 ± 0.5 kcal/mol, reaction energy 21.4 ± 0.5 kcal/mol  (loss of ethylene)
2. C[CH-]/[S+]=C(\C)CF; barrier 55.5 ± 0.5 kcal/mol, reaction energy 29.3 ± 0.5 kcal/mol  ([1,4] hydrogen shift)
3. C=C.C=C(S)CF; barrier 72.5 ± 0.5 kcal/mol, reaction energy 25.4 ± 0.5 kcal/mol  (loss of ethylene)
4. C=C([CH-]F)[SH+]CC; barrier 80.6 ± 0.5 kcal/mol, reaction energy 74.7 ± 0.5 kcal/mol  ([1,3] hydrogen shift)
5. C=C1CCCS1.F; barrier 85.9 ± 0.5 kcal/mol, reaction energy -9.9 ± 0.5 kcal/mol  (loss of hydrogen fluoride)
6. C=C=CF.CCS; barrier 90.4 ± 2.1 kcal/mol, reaction energy 39.6 ± 0.5 kcal/mol

# CC(N)C(=N)N.NCOC1C=C1
1. CCN.N=C(N)NCOC1C=C1; barrier 86.4 ± 0.8 kcal/mol, reaction energy 4.3 ± 0.8 kcal/mol

# O=C1NNC1O.O=c1cncno1
1. O=C1NN(C(=O)/C=N\C=N/O)C1O; barrier 34.1 ± 1.0 kcal/mol, reaction energy -5.5 ± 0.9 kcal/mol
2. O=C(/C=N\C=N/O)N1NC(O)C1=O; barrier 44.9 ± 0.9 kcal/mol, reaction energy -3.4 ± 0.9 kcal/mol

# COC1(CF)CC1
1. COC1(F)CCC1; barrier 69.0 ± 0.5 kcal/mol, reaction energy -14.4 ± 0.5 kcal/mol
2. C=C(CCF)OC; barrier 74.7 ± 0.5 kcal/mol, reaction energy -12.4 ± 0.5 kcal/mol
3. CO.FCC1=CC1; barrier 80.4 ± 0.5 kcal/mol, reaction energy 43.3 ± 0.5 kcal/mol  (loss of methanol)
4. CO.FC=C1CC1; barrier 81.9 ± 0.5 kcal/mol, reaction energy 28.5 ± 0.5 kcal/mol  (loss of methanol)

# C=COC(NC)SC
1. C/N=C\SC.CC=O; barrier 26.9 ± 0.6 kcal/mol, reaction energy -0.9 ± 0.6 kcal/mol  (loss of acetaldehyde)
2. C/N=C\SC.C=CO; barrier 37.0 ± 0.6 kcal/mol, reaction energy 8.4 ± 0.6 kcal/mol
3. C#C.CNC(O)SC; barrier 81.1 ± 0.6 kcal/mol, reaction energy 30.5 ± 0.6 kcal/mol  (loss of acetylene)